Computed reactant, transition state and product (gas phase, no zero-point energy; ±0.6 kcal/mol)

C=CC[C@@H]1C(=O)OC[C@@H]1C(=O)O → O=C1OC[C@@H]2C(=O)OCCC[C@H]12

22
reactant, positions in Å
C -2.214 0.052 -0.352
O -2.410 -1.304 0.065
C -1.262 -1.806 0.582
O -1.155 -2.944 0.926
C -0.183 -0.730 0.610
C -1.026 0.551 0.473
C 0.816 -1.031 -0.509
C 2.116 -0.287 -0.433
C 2.531 0.500 0.557
C -0.335 1.766 -0.087
O 0.053 2.691 0.575
O -0.205 1.724 -1.429
H -3.132 0.597 -0.151
H -2.003 0.071 -1.419
H 0.317 -0.785 1.573
H -1.372 0.838 1.463
H 1.028 -2.103 -0.479
H 0.353 -0.841 -1.480
H 2.774 -0.443 -1.282
H 3.500 0.973 0.512
H 1.928 0.711 1.430
H 0.282 2.521 -1.676

22
transition state, 51 kcal/mol above the reactant
C -2.257 0.125 -0.368
O -2.444 -1.267 -0.046
C -1.325 -1.783 0.509
O -1.223 -2.934 0.817
C -0.257 -0.708 0.625
C -1.091 0.589 0.491
C 0.804 -1.003 -0.467
C 1.822 0.113 -0.672
C 2.229 0.891 0.413
C -0.201 1.669 -0.082
O 0.608 2.230 0.692
O -0.054 1.694 -1.345
H -3.189 0.636 -0.145
H -2.028 0.217 -1.427
H 0.203 -0.787 1.608
H -1.431 0.880 1.483
H 1.290 -1.939 -0.191
H 0.301 -1.180 -1.419
H 2.558 -0.021 -1.461
H 3.000 1.635 0.278
H 1.954 0.668 1.430
H 1.135 0.992 -1.259

22
product, -8 kcal/mol relative to the reactant
C -2.406 0.195 0.286
O -2.492 -1.173 -0.132
C -1.300 -1.795 -0.047
O -1.154 -2.956 -0.295
C -0.211 -0.821 0.378
C -0.919 0.548 0.385
C 0.986 -0.948 -0.559
C 2.158 -0.066 -0.145
C 1.721 1.341 0.222
C -0.474 1.447 -0.764
O 0.805 1.876 -0.743
O -1.198 1.802 -1.651
H -2.899 0.280 1.252
H -2.915 0.804 -0.453
H 0.089 -1.099 1.391
H -0.728 1.084 1.312
H 1.287 -1.994 -0.593
H 0.667 -0.686 -1.571
H 2.667 -0.494 0.722
H 2.559 2.031 0.215
H 1.277 1.370 1.216
H 2.882 -0.027 -0.958

Changing bonds at start, saddle and product (Å; atoms numbered as listed): O12–H22 0.97, 1.38, 4.52; C8–H22 3.58, 1.26, 1.09; C9–O11 3.31, 2.12, 1.43


CC[C@@H](O)[C@](C)(Cl)CC → C=C(CC)C(O)CC.Cl (loss of hydrogen chloride)

24
reactant, positions in Å
C 0.614 -2.930 0.668
C -0.385 -1.789 0.531
C 0.221 -0.599 -0.201
O 0.656 -0.962 -1.499
C -0.664 0.656 -0.253
C -1.115 1.104 1.126
Cl -2.162 0.228 -1.202
C 0.005 1.792 -1.030
C 1.328 2.262 -0.436
H 1.471 -2.626 1.268
H 0.982 -3.243 -0.306
H 0.154 -3.790 1.154
H -1.271 -2.122 -0.012
H -0.717 -1.477 1.521
H 1.130 -0.301 0.328
H -0.136 -1.134 -2.020
H -1.790 0.383 1.578
H -1.634 2.060 1.054
H -0.251 1.228 1.780
H 0.166 1.462 -2.054
H -0.704 2.621 -1.064
H 2.091 1.489 -0.502
H 1.227 2.561 0.607
H 1.688 3.126 -0.991

24
transition state, 46 kcal/mol above the reactant
C 0.806 -2.938 0.624
C -0.083 -1.713 0.775
C 0.421 -0.561 -0.089
O 0.582 -0.914 -1.433
C -0.330 0.732 0.044
C -1.264 0.966 1.068
Cl -2.441 -0.371 -1.457
C -0.045 1.811 -0.933
C 1.247 2.521 -0.487
H 1.830 -2.721 0.934
H 0.833 -3.269 -0.411
H 0.435 -3.755 1.239
H -1.107 -1.938 0.475
H -0.096 -1.404 1.822
H 1.423 -0.278 0.277
H -0.329 -0.971 -1.785
H -2.023 0.498 0.261
H -1.571 1.991 1.233
H -1.291 0.304 1.922
H 0.084 1.391 -1.923
H -0.876 2.512 -0.944
H 2.101 1.851 -0.551
H 1.170 2.896 0.532
H 1.428 3.364 -1.149

24
product, +18 kcal/mol relative to the reactant
C 0.898 -2.801 0.818
C -0.020 -1.593 0.938
C 0.453 -0.434 0.073
O 0.593 -0.821 -1.292
C -0.380 0.830 0.173
C -1.389 0.975 1.040
Cl -2.840 -0.705 -1.772
C -0.005 1.939 -0.776
C 1.459 2.359 -0.655
H 1.911 -2.546 1.130
H 0.945 -3.152 -0.210
H 0.548 -3.619 1.447
H -1.039 -1.863 0.650
H -0.058 -1.261 1.976
H 1.471 -0.178 0.380
H -0.279 -1.050 -1.626
H -2.384 0.011 -0.800
H -1.938 1.906 1.093
H -1.681 0.194 1.728
H -0.191 1.605 -1.798
H -0.655 2.794 -0.587
H 2.123 1.553 -0.961
H 1.701 2.636 0.371
H 1.660 3.217 -1.295

Bond lengths, start to saddle to product (Å; atoms in order): C5–Cl7 1.82, 2.82, 3.49; C6–H17 1.09, 1.20, 2.30; Cl7–H17 2.81, 1.97, 1.29